Loss of methanol, calculated (gas phase, no zero-point energy; products apart; closed-shell steps only)

(barrier, reaction energy; kcal/mol)
C=CCCC(O)(OC)N(C)C>>C=CCCC(=O)N(C)C.CO  31.7 ± 0.8  -3.7 ± 0.8
COC(C)(O)N(C)C>>CC(=O)N(C)C.CO  31.7 ± 0.6  -2.7 ± 0.6
COC(O)(COC(F)(F)F)N(C)C>>CN(C)C(=O)COC(F)(F)F.CO  36.6 ± 0.9  0.2 ± 0.9
COC(O)(CBr)C1CC1>>CO.O=C(CBr)C1CC1  42.2 ± 0.6  9.2 ± 0.6
COC(C)(O)c1ccc(C)cc1>>CC(=O)c1ccc(C)cc1.CO  42.4 ± 0.5  8.6 ± 0.5
COC(O)(CCF)SC>>CO.CSC(=O)CCF  42.6 ± 0.6  1.7 ± 0.6
COC(O)(C[SiH3])c1ccc(C(F)(F)F)cc1>>CO.O=C(C[SiH3])c1ccc(C(F)(F)F)cc1  44.2 ± 1.1  9.4 ± 1.1
COC(O)(CC=O)[Si](C)(C)C>>CO.C[Si](C)(C)C(=O)CC=O  44.5 ± 0.8  13.1 ± 0.8
COC(O)(CO)CC(F)(F)F>>CO.O=C(CO)CC(F)(F)F  44.7 ± 0.8  10.1 ± 0.8
C=C(C)CC(O)(OC)c1ccco1>>C=C(C)CC(=O)c1ccco1.CO  45.2 ± 0.5  9.9 ± 0.5
COC(O)(CN)CS(C)(=O)=O>>CO.CS(=O)(=O)CC(=O)CN  45.2 ± 0.8  12.1 ± 0.8
COC(O)CC#N>>CO.N#CCC=O  45.7 ± 0.5  18.1 ± 0.5
COC(O)CF>>CO.O=CCF  45.7 ± 0.4  17.1 ± 0.4
COC(O)CCCO>>CO.O=CCCCO  46.2 ± 0.3  13.2 ± 0.3
COC(C)(O)CF>>CC(=O)CF.CO  47.1 ± 0.5  12.8 ± 0.5
COC(C)(O)C(=O)O>>CC(=O)C(=O)O.CO  48.1 ± 0.3  12.8 ± 0.3
COC(C)(O)NC(C)=O>>CC(=O)/N=C(/C)O.CO  48.3 ± 0.7  13.9 ± 0.6
COC(O)(CC(C)=O)C1CC1>>CC(=O)CC(=O)C1CC1.CO  49.0 ± 0.5  12.5 ± 0.4
C#CCCC(O)(CC(=O)O)OC>>C#CCCC(=O)CC(=O)O.CO  49.8 ± 0.5  14.5 ± 0.5
CCC(C)(O)OC>>C/C=C(\C)O.CO  68.6 ± 0.3  22.1 ± 0.3
COC(O)(CF)CSC>>CO.CSC/C(O)=C/F  68.6 ± 0.6  21.9 ± 0.6
CC#CC(O)(CO)OC>>C=C=C=C(O)CO.CO  69.8 ± 0.4  29.6 ± 0.4
CC#CC(O)(CC(F)F)OC>>C=C=C=C(O)CC(F)F.CO  70.1 ± 0.8  26.5 ± 0.8
C=C(C)C(O)(CN(C)C)OC>>C=C(C)C(=O)CN(C)C.CO  72.3 ± 0.8  10.1 ± 0.8
COC(O)CCC(C)=O>>CC(=O)C/C=C\O.CO  75.5 ± 0.4  21.4 ± 0.4